Calculated reactions, lowest barriers found (gas phase, electronic energies; relative to separate molecules; closed-shell steps only)

Start: C[C@H]1N=C[C@@H]2O[C@H]12
  C/C=N/C=C\C=O   ΔE = -10 ± 1 kcal/mol, barrier 45 ± 2 kcal/mol
  CC1=NC=CC1O   ΔE = -15 ± 1 kcal/mol, barrier 63 ± 2 kcal/mol

* * *

Start: C[C@H]1OCPC[C@]1(N)/C=C/Cl
  C=PC[C@](N)(/C=C/Cl)[C@@H](C)O   ΔE = 10 ± 1 kcal/mol, barrier 60 ± 1 kcal/mol
  C[C@H]1OCP2C[C@]1(N)[C@@H]2CCl   ΔE = -9 ± 1 kcal/mol, barrier 76 ± 1 kcal/mol
  C[C@H]1OCP2C[C@]1(N)C[C@H]2Cl   ΔE = -21 ± 1 kcal/mol, barrier 90 ± 1 kcal/mol
  CPCOC(C)C(=N)/C=C/Cl   ΔE = 11 ± 1 kcal/mol, barrier 92 ± 1 kcal/mol
  CCOCPCC(=N)/C=C/Cl   ΔE = 11 ± 1 kcal/mol, barrier 106 ± 1 kcal/mol

* * *

Start: C=NC(C)(C)N.O=C[SiH]1CC1
  CN(C(C)(C)N)[Si]1(C=O)CC1   ΔE = -41 ± 1 kcal/mol, barrier 42 ± 1 kcal/mol  (addition)
  C=N[C@](C)(N)C[C@H](O)[SiH]1CC1   ΔE = -18 ± 1 kcal/mol, barrier 74 ± 1 kcal/mol  (addition)

* * *

Start: C=C(O)C(=S)Cl.N/N=C1C=C\1Br
  NN1CC(O)=C(Cl)SC12C=C2Br   ΔE = -30 ± 1 kcal/mol, barrier 14 ± 1 kcal/mol  ([4+2] cycloaddition)
  [NH2+]=NC1(C/C(O)=C(/[S-])Cl)C=C1Br   ΔE = 0 ± 2 kcal/mol, barrier 18 ± 1 kcal/mol  (addition)
  C=C(O)[C@]1(Cl)SN(N)C2=C[C@]21Br   ΔE = -4 ± 1 kcal/mol, barrier 22 ± 1 kcal/mol  ([4+2] cycloaddition)